Calculated reaction path (gas phase, no zero-point energy; ±0.6 kcal/mol)

CC1=COCSN1C → C/N=C(\C)C=O.C=S (retro-[4+2] cycloaddition)

Start (Å)
C 0.2 0.2 1.9
C -0.0 0.4 0.5
C -0.5 1.6 0.0
O -0.8 2.0 -1.3
C -0.2 1.1 -2.2
S -0.6 -0.6 -1.9
N 0.3 -0.7 -0.4
C 0.4 -2.0 0.1
H -0.3 -0.6 2.3
H 1.3 0.0 2.1
H -0.0 1.1 2.5
H -0.8 2.4 0.7
H 0.9 1.2 -2.2
H -0.6 1.3 -3.2
H 1.1 -2.0 1.0
H 0.7 -2.7 -0.6
H -0.6 -2.4 0.5

Saddle point (Å), 33.2 kcal/mol above the start
C -0.3 0.0 2.0
C 0.1 0.4 0.6
C -0.2 1.7 0.0
O -0.1 2.0 -1.2
C -0.6 0.7 -2.4
S -1.0 -0.7 -1.8
N 0.7 -0.4 -0.3
C 1.1 -1.7 0.2
H -1.1 -0.7 1.9
H 0.5 -0.4 2.5
H -0.7 0.9 2.5
H -0.7 2.4 0.7
H 0.4 0.8 -3.0
H -1.4 1.4 -2.8
H 1.9 -1.6 0.9
H 1.4 -2.3 -0.6
H 0.2 -2.2 0.7

Product (Å), +11.1 kcal/mol from the start
C -0.2 -0.1 1.9
C 0.3 0.6 0.6
C -0.1 2.0 0.4
O -0.0 2.5 -0.7
C -1.3 0.1 -2.5
S -2.2 -0.8 -1.5
N 1.1 0.0 -0.2
C 1.5 -1.3 -0.0
H -0.9 -0.9 1.6
H 0.6 -0.5 2.4
H -0.7 0.6 2.5
H -0.6 2.5 1.2
H -0.3 0.5 -2.2
H -1.5 0.2 -3.5
H 2.0 -1.5 0.9
H 2.1 -1.7 -0.8
H 0.6 -2.0 -0.0

Changing bonds at start, saddle and product (Å; atoms numbered as listed): O4-C5 1.41, 1.86, 3.28; S6-N7 1.73, 2.31, 3.63